Calculated reaction energies (gas phase, electronic energies; products apart; ±3 kJ/mol)

Reactions of C/C(=C\O)N(C)OC=O

| product | reaction energy (kJ/mol) |
|---|---|
| C/N=C(/C)C(O)OC=O | -170 |
| C/N=C(/C)CO.O=C=O | -223 |
| C/N=C(\C)C(O)OC=O | -191 |
| C/C(C(O)C=O)=[N+](\C)[O-] | 5 |
| C=N/C(C)=C/O.O=CO | -107 |